Loss of ammonia, calculated barrier and reaction energy (gas phase, electronic energies; products apart; closed-shell steps only; machine-learned potential, ±0.6 kcal/mol)

(barrier, reaction energy; kcal/mol)
CCC(C)(C)C(C)(N)OC → C=C(OC)C(C)(C)CC.N: 74.1, 12.9
C/N=C(/C)OCC(N)O → C/N=C(/C)OCC=O.N: 44.4, 14.6
CCNC(=S)NC(N)=O → CCNC(=S)N=C=O.N: 58.2, 28.1
C=C(Cl)C(C)(N)CC → C=C(Cl)/C(C)=C/C.N: 78.0, 13.4
CO[C@]1(C[SiH3])N[C@@H]1N → COC1(C[SiH3])C=N1.N: 54.6, 25.7
CSS[C@](N)(O)[C@H](C)O → CSSC(=O)C(C)O.N: 37.5, 4.7